Calculated reactions, lowest barriers found (gas phase, no zero-point energy; reactants and products apart; machine-learned potential)

Reactant: NC(=O)CS.S
Product: NC(O)(S)CS
Barrier: 111 ± 2 kJ/mol
Reaction energy: 20 ± 2 kJ/mol

Reactant: NC(=O)CS.S
Product: N.O=C(S)CS
Barrier: 154 ± 2 kJ/mol
Reaction energy: 37 ± 2 kJ/mol

* * *

Reactant: CNC([SiH3])CC(C)C
Product: C[NH2+]C([SiH2-])CC(C)C
Barrier: 223 ± 2 kJ/mol
Reaction energy: 177 ± 2 kJ/mol

Reactant: CNC([SiH3])CC(C)C
Product: CC(C)C[SiH3].[CH]NC
Barrier: 267 ± 2 kJ/mol
Reaction energy: 215 ± 2 kJ/mol

Reactant: CNC([SiH3])CC(C)C
Product: CN[SiH2]CCC(C)C
Barrier: 279 ± 2 kJ/mol
Reaction energy: -122 ± 2 kJ/mol

Reactant: CNC([SiH3])CC(C)C
Product: CNCCC(C)C[SiH3]
Barrier: 389 ± 2 kJ/mol
Reaction energy: -7 ± 2 kJ/mol

Reactant: CNC([SiH3])CC(C)C
Product: C/N=C/[SiH3].CC(C)C
Barrier: 432 ± 2 kJ/mol
Reaction energy: 64 ± 2 kJ/mol

Reactant: CNC([SiH3])CC(C)C
Product: C/N=C\[SiH3].CC(C)C
Barrier: 435 ± 2 kJ/mol
Reaction energy: 73 ± 2 kJ/mol

* * *

Reactant: C=CO.Fc1ccc(CS)cc1
Product: O[C@H]1C[C@@]2(CS)C=C[C@]1(F)C=C2
Barrier: 153 ± 4 kJ/mol
Reaction energy: 3 ± 4 kJ/mol

Reactant: C=CO.Fc1ccc(CS)cc1
Product: O[C@H]1C[C@H]2C=C(F)[C@@H]1C=C2CS
Barrier: 158 ± 4 kJ/mol
Reaction energy: 6 ± 4 kJ/mol

Reactant: C=CO.Fc1ccc(CS)cc1
Product: O[C@H]1C[C@@H]2C=C(F)[C@H]1C=C2CS
Barrier: 161 ± 4 kJ/mol
Reaction energy: 9 ± 4 kJ/mol

Reactant: C=CO.Fc1ccc(CS)cc1
Product: CC(O)SCc1ccc(F)cc1
Barrier: 169 ± 4 kJ/mol
Reaction energy: -98 ± 4 kJ/mol

Reactant: C=CO.Fc1ccc(CS)cc1
Product: C[C@H](O)[C@@H]1C=C(F)C=C/C1=C\S
Barrier: 179 ± 4 kJ/mol
Reaction energy: 20 ± 4 kJ/mol

Reactant: C=CO.Fc1ccc(CS)cc1
Product: O=CCC1CC(CS)=CC=C1F
Barrier: 188 ± 4 kJ/mol
Reaction energy: 2 ± 4 kJ/mol

Reactant: C=CO.Fc1ccc(CS)cc1
Product: O=CCC1(F)C=CC(CS)=CC1
Barrier: 199 ± 4 kJ/mol
Reaction energy: -8 ± 4 kJ/mol

Reactant: C=CO.Fc1ccc(CS)cc1
Product: O/C=C/[C@@]1(F)C=C[C@H](CS)C=C1
Barrier: 250 ± 4 kJ/mol
Reaction energy: 44 ± 4 kJ/mol

Reactant: C=CO.Fc1ccc(CS)cc1
Product: O/C=C/C1C=C(CS)CC=C1F
Barrier: 262 ± 4 kJ/mol
Reaction energy: 42 ± 4 kJ/mol

* * *

Reactant: C#CCCN=[N+]=[N-].C=CO
Product: C#CCCN/N=N\CC=O
Barrier: 92 ± 3 kJ/mol
Reaction energy: -60 ± 3 kJ/mol

Reactant: C#CCCN=[N+]=[N-].C=CO
Product: C#CCCN1CC(O)N=N1
Barrier: 101 ± 3 kJ/mol
Reaction energy: -108 ± 3 kJ/mol

Reactant: C#CCCN=[N+]=[N-].C=CO
Product: C#CCC/N=[N+](/[NH-])CC=O
Barrier: 166 ± 3 kJ/mol
Reaction energy: 18 ± 3 kJ/mol

* * *

Reactant: C#N.SCC1CO1
Product: N=CSCC1CO1
Barrier: 214 ± 2 kJ/mol
Reaction energy: -43 ± 2 kJ/mol

* * *

Reactant: C#[N+][O-].CCCS
Product: CCCS/C=N\O
Barrier: 62 ± 2 kJ/mol
Reaction energy: -144 ± 2 kJ/mol

Reactant: C#[N+][O-].CCCS
Product: CCC[SH+]/C=N\[O-]
Barrier: 84 ± 2 kJ/mol
Reaction energy: 41 ± 2 kJ/mol

Reactant: C#[N+][O-].CCCS
Product: [CH]N(O)SCCC
Barrier: 193 ± 2 kJ/mol
Reaction energy: 92 ± 2 kJ/mol

Reactant: C#[N+][O-].CCCS
Product: C#N.CCC[SH]=O
Barrier: 206 ± 2 kJ/mol
Reaction energy: -116 ± 2 kJ/mol